Computed reactions, easiest found (gas phase, no zero-point energy; relative to separate molecules)

reactant: COC(=O)/C=C/CF.O=[O+][O-]
product: COC(=O)[C@H]1OOO[C@@H]1CF
reaction energy: -214 ± 3 kJ/mol
barrier: 27 ± 3 kJ/mol

reactant: COC(=O)/C=C/CF.O=[O+][O-]
product: O=C(/C=C/CF)OCOOO
reaction energy: -209 ± 3 kJ/mol
barrier: 114 ± 9 kJ/mol

reactant: COC(=O)/C=C/CF.O=[O+][O-]
product: COC(=O)/C(=C/CF)OOO
reaction energy: -189 ± 3 kJ/mol
barrier: 151 ± 9 kJ/mol